Computed activation energies (electronic energies, gas phase; ±0.6 kcal/mol)

reactant: C=C=C=C(OC)OCN
product: C=C=CC(=O)OC.C=N
barrier: 24.1 kcal/mol

reactant: C=C=C=C(OC)OCN
product: C=C=C(CN)C(=O)OC
barrier: 35.2 kcal/mol

reactant: C=C=C=C(OC)OCN
product: C=CC#COC.NC=O
barrier: 48.2 kcal/mol

reactant: C=C=C=C(OC)OCN
product: C=CC#COCN.C=O
barrier: 53.4 kcal/mol

reactant: C=C=C=C(OC)OCN
product: C=C=C(C)C(=O)OCN
barrier: 54.3 kcal/mol

reactant: NC=C=C(O)/C=C/N
product: N/C=C1\C(O)=CC1N
barrier: 29.1 kcal/mol

reactant: NC=C=C(O)/C=C/N
product: N/C=C1/C(=O)CC1N
barrier: 63.2 kcal/mol

reactant: NC=C=C(O)/C=C/N
product: N/C=C1\C(=O)C1CN
barrier: 63.6 kcal/mol

reactant: C[C@]1(O)O[C@@H](N)NCS1
product: CC(=O)OC(N)NCS
barrier: 43.5 kcal/mol

reactant: C[C@]1(O)O[C@@H](N)NCS1
product: CC(=O)SCNC(N)O
barrier: 45.4 kcal/mol

reactant: C[C@]1(O)O[C@@H](N)NCS1
product: CC(O)(OC=N)SCN
barrier: 66.3 kcal/mol